Easiest reactions found, calculated (electronic energies, gas phase; reactants and products apart; closed-shell steps only)

CC(=C=S)[C@H](C)[C@H](C)F
  C=CC(C)F.CC#CS   barrier 57.3 ± 0.6 kcal/mol   reaction energy 39.2 ± 0.6 kcal/mol
  C=CC(C)C(C)=C=S.F   barrier 60.0 ± 0.6 kcal/mol   reaction energy 16.4 ± 0.6 kcal/mol  (loss of hydrogen fluoride)
  C/C=C(/C)C(C)=C=S.F   barrier 61.1 ± 0.6 kcal/mol   reaction energy 12.1 ± 0.6 kcal/mol  (loss of hydrogen fluoride)
  C[C@@H]([C@H]1CC1=S)[C@H](C)F   barrier 80.1 ± 2.1 kcal/mol   reaction energy 14.9 ± 0.6 kcal/mol
  CC(=C=S)C(F)C(C)C   barrier 86.8 ± 0.6 kcal/mol   reaction energy 0.4 ± 0.6 kcal/mol

* * *

C[SiH2]CC(O)(Cl)OCO
  C[SiH2]CC(=O)OCO.Cl   barrier 10.1 ± 0.6 kcal/mol   reaction energy -6.4 ± 0.6 kcal/mol  (loss of hydrogen chloride)
  C=O.C[SiH2]CC(=O)Cl.O   barrier 41.7 ± 0.6 kcal/mol   reaction energy 17.5 ± 0.6 kcal/mol
  C[SiH2]CC(=O)Cl.OCO   barrier 44.8 ± 0.6 kcal/mol   reaction energy 3.5 ± 0.6 kcal/mol
  C=C(O)Cl.C[SiH2]OCO   barrier 45.2 ± 0.6 kcal/mol   reaction energy 5.3 ± 0.6 kcal/mol
  C=O.C[SiH2]CC(O)(O)Cl   barrier 55.1 ± 0.6 kcal/mol   reaction energy 17.9 ± 0.6 kcal/mol  (loss of formaldehyde)
  C[SiH2]/C=C(/Cl)OCO.O   barrier 70.7 ± 0.6 kcal/mol   reaction energy 23.3 ± 0.6 kcal/mol  (loss of water)

* * *

CC#CCBO.Oc1cnco1
  C/C(=C\CBO)C1N=COC1=O   barrier 25.3 ± 0.9 kcal/mol   reaction energy -43.5 ± 0.8 kcal/mol  (addition)
  CC(=C=CBO)[C@H]1N=CO[C@@H]1O   barrier 40.5 ± 0.8 kcal/mol   reaction energy -18.3 ± 0.8 kcal/mol  (addition)
  C/C(=C\CBO)Oc1cnco1   barrier 48.2 ± 0.8 kcal/mol   reaction energy -22.9 ± 0.8 kcal/mol  (addition)
  CC#C[C@H](BO)[C@]1(O)C=NCO1   barrier 52.0 ± 2.2 kcal/mol   reaction energy -7.5 ± 0.8 kcal/mol  (addition)
  C=C=C(CBO)N1C=C(O)OC1   barrier 53.8 ± 0.9 kcal/mol   reaction energy 13.5 ± 0.8 kcal/mol  (addition)

* * *

CC[C@H]1COCC[C@H]1O
  CCC1C=CCOC1.O   barrier 74.8 ± 0.4 kcal/mol   reaction energy 13.7 ± 0.4 kcal/mol  (loss of water)
  C=C(CC)C(O)CCO   barrier 82.5 ± 0.4 kcal/mol   reaction energy 12.1 ± 0.4 kcal/mol
  C=C[C@@H](O)[C@@H](CC)CO   barrier 84.0 ± 0.4 kcal/mol   reaction energy 12.0 ± 0.4 kcal/mol
  CCOCC(C=O)CC   barrier 93.4 ± 0.4 kcal/mol   reaction energy 10.7 ± 0.4 kcal/mol
  CCCCOCCC=O   barrier 93.5 ± 0.4 kcal/mol   reaction energy 11.8 ± 0.4 kcal/mol
  CC[C@H]1C[OH+][CH-]C[C@H]1O   barrier 96.2 ± 0.4 kcal/mol   reaction energy 77.3 ± 0.4 kcal/mol  ([1,2] hydrogen shift)